Computed reactant, transition state and product (electronic energies, gas phase; from a machine-learned potential, ±0.6 kcal/mol)

C=C(CN)OC(N)Br → CC(=O)CN.N=CBr

Start (Å)
C 2.2 0.5 0.0
C 0.9 0.5 -0.2
C -0.1 1.2 0.7
N -0.8 0.3 1.6
O 0.4 -0.1 -1.3
C -0.9 -0.6 -1.3
N -1.0 -1.9 -0.6
Br -1.4 -0.8 -3.1
H 2.6 1.0 0.8
H 2.8 -0.0 -0.7
H 0.5 2.0 1.3
H -0.8 1.8 0.1
H -0.1 -0.1 2.3
H -1.5 0.8 2.1
H -1.6 0.0 -0.8
H -0.3 -2.5 -0.9
H -1.0 -1.7 0.4

Saddle point (Å), 34.5 kcal/mol above the start
C 1.7 -0.0 0.2
C 0.6 0.8 -0.3
C -0.1 1.6 0.7
N -1.3 0.8 1.2
O 0.1 0.6 -1.4
C -0.9 -1.3 -1.1
N -0.0 -1.9 -0.4
Br -1.3 -1.7 -2.9
H 2.1 0.2 1.2
H 2.4 -0.4 -0.6
H 0.5 2.0 1.5
H -0.5 2.5 0.2
H -1.0 0.2 2.0
H -2.0 1.5 1.7
H -1.6 -0.6 -0.6
H 0.5 -2.6 -1.0
H 0.7 -1.2 0.2

Product (Å), -4.5 kcal/mol from the start
C 1.8 0.1 0.3
C 1.1 1.4 -0.2
C -0.2 1.9 0.4
N -1.0 0.8 0.9
O 1.6 2.0 -1.1
C -1.3 -2.0 -0.9
N -0.4 -2.7 -0.5
Br -2.6 -2.5 -2.2
H 1.9 0.2 1.4
H 2.7 -0.0 -0.2
H 0.2 2.6 1.2
H -0.7 2.5 -0.3
H -0.6 0.3 1.7
H -1.9 1.2 1.3
H -1.5 -1.0 -0.6
H -0.4 -3.6 -0.9
H 1.1 -0.7 0.2

Changing bonds at start, saddle and product (Å; atoms numbered as listed): O5–C6 1.42, 2.20, 4.93; N7–H17 1.01, 1.18, 2.55; C1–H17 3.87, 1.57, 1.09